Loss of hydrogen cyanide, calculated reaction energy and barrier (gas phase, no zero-point energy; products apart; from a machine-learned potential)

(reaction energy, barrier; kJ/mol)
- C=NC(P)(N=S)ON → C#N.NO/C(P)=N\S: -90 ± 9, 124 ± 9
- C=NO/C(=C\C)CC → C#N.CCC(=O)CC: -165 ± 2, 98 ± 3
- CS/N=C\N=O → C#N.CSN=O: -18 ± 9, 175 ± 9
- C=NC(P)(N=S)ON → C#N.NO/C(P)=N/S: -86 ± 9, 114 ± 9